Calculated reactions, lowest barriers found (gas phase, no zero-point energy; reactants and products apart; closed-shell steps only; machine-learned potential)

reaction, barrier, reaction energy (kcal/mol)
COCC(=O)OC(C)C -> C=CC.COCC(=O)O | 53 ± 1 | 19 ± 1
COCC(=O)OC(C)C -> CO/C=C(/O)OC(C)C | 75 ± 1 | 29 ± 1
COCC(=O)OC(C)C -> CC=O.COCC(C)=O | 93 ± 1 | 26 ± 1
C[C@H]1CO[C@](C)(O)[C@@H]1Cl -> CC(=O)[C@H](Cl)[C@@H](C)CO | 42 ± 1 | 6 ± 1
C[C@H]1CO[C@](C)(O)[C@@H]1Cl -> CC(=O)OCC(C)CCl | 80 ± 1 | -8 ± 1
C[C@H]1CO[C@](C)(O)[C@@H]1Cl -> C.C[C@H]1COC(=O)[C@@H]1Cl | 87 ± 1 | 2 ± 1
C=C(Cl)C=N.CC1=C(S)C1F -> C=C(Cl)[C@H](N)[C@]1(C)C(=S)[C@H]1F | 14 ± 1 | -19 ± 1
C=C(Cl)C=N.CC1=C(S)C1F -> C[C@](Cl)(C=N)CC1=C(S)[C@@H]1F | 44 ± 2 | -25 ± 1
C=C(Cl)C=N.CC1=C(S)C1F -> CC1=C(SC[C@H](Cl)C=N)[C@H]1F | 51 ± 1 | -21 ± 1
CCC1(OC)CNCC1=N -> C=O.CCC1=C(N)CNC1 | 50 ± 1 | 13 ± 1
CCC1(OC)CNCC1=N -> CCC1=CNCC1=N.CO | 66 ± 1 | 5 ± 1
CCC1(OC)CNCC1=N -> C/C=C1\CNCC1=N.CO | 68 ± 1 | 15 ± 1
CCC1(OC)CNCC1=N -> C=C(N)C(C=N)(CC)OC | 84 ± 2 | 8 ± 1
CCC1(OC)CNCC1=N -> C=NCC(C=N)(CC)OC | 86 ± 1 | 17 ± 1
CCC1(OC)CNCC1=N -> CCC(C#N)(CNC)OC | 96 ± 1 | 1 ± 1
C[C@]1(Br)C[C@H]2/C(=N/O)O[C@H]21 -> CC(Br)(C=O)CC=C=NO | 52 ± 1 | -2 ± 1
C[C@]1(Br)C[C@H]2/C(=N/O)O[C@H]21 -> CC1(Br)C=CC1.O=C=NO | 60 ± 1 | 15 ± 1
CCOC#CN(O)CC=O -> CCOC=C=[N+]([O-])CC=O | 38 ± 1 | -8 ± 1
CCOC#CN(O)CC=O -> CCOC(O)=C=NCC=O | 42 ± 1 | -50 ± 1
CCOC#CN(O)CC=O -> CCOC#C/N=C/C=O.O | 50 ± 1 | -31 ± 1
CC(=O)NCC(C)OC(C)=O -> CC(=O)OC(C)C/N=C(\C)O | 48 ± 1 | 13 ± 1
CC(=O)NCC(C)OC(C)=O -> C/C=C/NC(C)=O.CC(=O)O | 68 ± 1 | 15 ± 1
CC(=O)NCC(C)OC(C)=O -> CC(=O)O[C@H]1CN[C@@](C)(O)C1 | 85 ± 1 | 12 ± 1
CC(=O)NCC(C)OC(C)=O -> C.CC(=O)OC(C)CN=C=O | 86 ± 1 | 16 ± 1
CC(=O)NCC(C)OC(C)=O -> C.CC(=O)N1CC(C)OC1=O | 95 ± 1 | 4 ± 1
CC(=O)NCC(C)OC(C)=O -> C=C(C)OC(C)=O.CC(N)=O | 96 ± 1 | 22 ± 1
CCN(C)C.N=C1OCO1 -> CN(C)CCC1(N)OCO1 | 87 ± 1 | -17 ± 1